Isomers by computed energy, kcal/mol (electronic energies, gas phase; best shapes found)

C=C1O/C(=N\CC)CC1=O < CC/N=C1/CCC(=C=O)O1 < CCNC1=CCC(=C=O)O1 < C/C=N/[C@]12CC[C@@]1(C=O)O2
0, 19 ± 1, 29 ± 1, 37 ± 1

---

O=C1ON=C(O)C1=S < O=C1NOC(=O)C1=S < [O-]C1=C2[S+]3OC23NO1
0, 1 ± 1, 48 ± 1

---

CN1C=CSSC1(Br)C#N < CN1[C@H]2S[C@H]2S[C@@]1(Br)C#N < C=N/C=C\SSC(Br)=C=N
0, 4 ± 1, 32 ± 1

---

NC1(N)C(=S)COC1=S < NC1(N)C(=S)OC=C1S < NC1(N)C(=S)C=[O+]C1[S-]
0, 1 ± 1, 38 ± 2

---

CCC1(C(=S)S)OCCO1 < CC[C@]1(OCC=O)S[C@@H]1S < C/C=C(/OCCO)C(=S)S < CC[C@]12OC[C@H](O1)C2(S)S
0, 14 ± 1, 16 ± 1, 17 ± 1

---

CO[C@]1(C)S[C@@H](O)N=N[C@@H]1C < CO[C@](C)(SC=O)[C@@H](C)N=N < CO[C@](C)(S)[C@@H](C)/N=N\C=O
0, 1 ± 1, 4 ± 1

---

BSCC1CC=C(C)C1 < CC12CC3CC1[BH2-][S+]2C3 < BC1=C(C)SCC(C)C1
0, 2 ± 1, 11 ± 1

---

C[C@H]1C[C@@H]2C[C@@]1(C)CCO2 < C=C1O[C@@H](C)C[C@H](C)[C@@H]1C < CC(=O)CC(C)C1(C)CC1 < C[C@H]1C[C@H](C)[C@]2(C)C[C@@H]2O1 < C=CC[C@H](C)[C@]1(C)C[C@@H]1O
0, 9 ± 1, 15 ± 1, 21 ± 1, 35 ± 1

---

CO[C@@H](C)[C@H](C)C(=O)Cl < CO[C@H]1C[C@@H](O)[C@]1(C)Cl < COCC/C(C)=C(\O)Cl < CO[C@H]1C[C@]1(C)[C@@H](O)Cl
0, 19 ± 1, 20 ± 1, 25 ± 1

---

C=CN1CCC=C1CCl < ClCC1=CCCC2CN12 < C[C@H]1N2CC=C[C@@]12CCl < C=C/N=C(\CCl)C1CC1
0, 8 ± 1, 10 ± 1, 18 ± 1